Lowest calculated barriers found (gas phase, no zero-point energy; products apart; closed-shell steps only; ±2 kJ/mol)

**NC1(CO)CO1**
→ N=C(CO)CO: ΔE = -49 kJ/mol, activation energy 133 kJ/mol


**COC(F)C(N)=C=O**
→ CO/C=C(\N)C(=O)F: ΔE = -110 kJ/mol, activation energy 121 kJ/mol  ([1,3] shift of a group)
→ COC(=O)/C(N)=C/F: ΔE = -115 kJ/mol, activation energy 153 kJ/mol  ([1,3] shift of a group)
→ N[C@]1(C=O)CO[C@@H]1F: ΔE = -31 kJ/mol, activation energy 185 kJ/mol
→ C=O.N/C(C=O)=C/F: ΔE = +67 kJ/mol, activation energy 229 kJ/mol  (loss of formaldehyde)
→ C=O.N/C(C=O)=C\F: ΔE = +19 kJ/mol, activation energy 240 kJ/mol  (loss of formaldehyde)
→ CF.NC(=C=O)C=O: ΔE = +18 kJ/mol, activation energy 326 kJ/mol  (loss of fluoromethane)


**C[C@H]1C[SiH2]O[C@](F)(Cl)S1**
→ CC1C[SiH-]OC(Cl)=[S+]1.F: ΔE = +226 kJ/mol, activation energy 257 kJ/mol  (loss of hydrogen fluoride)


**CNC(C)/C(CN)=C(/C)N**
→ C=N.CNC(C)/C=C(\C)N: ΔE = +106 kJ/mol, activation energy 338 kJ/mol